Calculated relative energies of isomers, eV (gas phase, electronic energies; best shapes found; machine-learned potential, ±0.02 eV)

isomer,energy
CCC1C(C)=CCN1C=S,0.00
CC1=CCN2[C@@H]1CC[C@@H]2S,0.25
CC1=CC[NH+]2C([S-])CCC12,0.85

isomer,energy
CB1C=CC(Br)(CF)C1=S,0.00
C#C[C@@](Br)(CF)[C@H]1SB1C,0.92
C#CC(Br)(CF)C(=S)BC,2.06
CBC(=S)C1(CF)C=C1Br,2.59

isomer,energy
COC1C(=N)CCC1=O,0.00
COC1=C(N)C(C)C1=O,0.41
CCC(=N)C(=C=O)OC,1.00

isomer,energy
C=C1CNNC1=O,0.00
C=C1CNN=C1O,0.20
CC1=C([O-])[NH+]=NC1,0.86
C=C1CN2NC12O,2.04
C1NNC2=C1CO2,2.68
C=C=C([O-])N[NH+]=C,3.66

isomer,energy
NS(=O)(=O)CB(O)O,0.00
N=S(=O)(O)CB(O)O,0.92
C=S(N)(=O)OB(O)O,1.09

isomer,energy
COC(C)(F)C(=C=CO)[SiH2]O,0.00
C#C[C@@](O)([SiH2]O)[C@](C)(F)OC,0.34
C=C1O[C@]1([SiH2]O)[C@](C)(F)OC,0.38

isomer,energy
C=C(C#CN)C=C=O,0.00
CC(=C=C=O)C#CN,0.46
C=C1C(=C=O)/C1=C/N,0.80
C=C(C#CO)C=C=N,0.82
CC(=C=C=N)C#CO,1.36
C=C1C(=C=N)/C1=C/O,1.38
C=C(C#CN)C#CO,1.43

isomer,energy
CCC1=NCC(Cl)CO1,0.00
CC[C@@]12N[C@@H]1[C@@H](Cl)CO2,0.93
CCC1=N[C@@H]1[C@@H](Cl)CO,1.52
CCC#[N+][CH-]C(Cl)CO,2.20

isomer,energy
CC(=N)C(C)=C=CN,0.00
C=C(N)C(C)=C=CN,0.17
C/C(N)=C(/C)C#CN,0.20
CC(=C=C=N)C(C)N,0.55
CC(=[NH2+])C(C)=C=C[NH-],1.38

isomer,energy
N=C1CC(F)CN1,0.00
N=C1NCCC1F,0.10
N#CC(F)CCN,0.47
C=CC(F)C(=N)N,0.60
N#CNCCCF,0.63
C=NC(=N)C(C)F,0.85